[R]CC#[O+]: calculated barriers against R (gas phase, no zero-point energy; closed-shell steps only; lowest routes found)

R = formyl: O=CCC#[O+] → O=CC=C=[OH+]

| R | barrier (kcal/mol) | reaction energy (kcal/mol) |
|---|---|---|
| cyano | 95.6 ± 0.4 | 37.7 ± 0.3 |
| ethyl | 96.9 ± 0.2 | 39.3 ± 0.2 |
| dihydroxyboryl | 97.8 ± 0.4 | 38.3 ± 0.4 |
| formyl | 98.5 ± 0.2 | 39.2 ± 0.2 |
| difluoromethyl | 100.9 ± 0.4 | 41.3 ± 0.4 |
| trifluoromethyl | 101.4 ± 0.5 | 41.0 ± 0.5 |
| fluoromethyl | 102.2 ± 0.4 | 39.2 ± 0.3 |
| H | 102.5 ± 0.2 | 42.5 ± 0.2 |